Isomers, calculated energies in kcal/mol (gas phase, no zero-point energy; best shapes found)

| isomer | energy |
|---|---|
| C#CP(C)CSC#CCS | 0 |
| C#CP1CS[C]C1(C)CS | 3 ± 1 |
| C#CP(C)C[S+]=C=CC[S-] | 43 ± 2 |

| isomer | energy |
|---|---|
| CS[C@@H](F)[C@@H]1CCCC1=O | 0 |
| CSC(F)C1=C(O)CCC1 | 9 ± 1 |
| CCCC(=C=O)C(F)SC | 24 ± 1 |

| isomer | energy |
|---|---|
| CC(C)C/N=C(\[O-])F | 0 |
| CC(C)[CH-]NC(=O)F | 44 ± 1 |
| CC(C)C/C([O-])=N/F | 46 ± 1 |

| isomer | energy |
|---|---|
| CC=C=CC1=NCOCC1=N | 0 |
| CC=C=C=C1NCOCC1=N | 11 ± 1 |
| C=NC(=C=C=CC)C(=N)CO | 16 ± 1 |

| isomer | energy |
|---|---|
| F/C(Br)=C1/NCCS1 | 0 |
| C=N/C(SC)=C(/F)Br | 21 ± 1 |
| FC(Br)C1=[NH+][CH-]CS1 | 24 ± 1 |
| FC(Br)=C=NCCS | 33 ± 1 |

| isomer | energy |
|---|---|
| C=CC1=C(CCCF)CCC1 | 0 |
| CC#C[C@@]1(CCC)C[C@H]1CF | 35 ± 1 |
| C=C=C=C(CCC)CCCF | 39 ± 1 |